Retro-[2+2] cycloaddition: 6 computed examples (gas phase, no zero-point energy; products apart; closed-shell steps only; from a machine-learned potential)

barrier, reaction energy in kcal/mol
- C[C@H]1S[C@@]12CCO2 → C=C1SC1C.C=O: 64.0 ± 0.5, 19.4 ± 0.5
- CC1=C2[C@H](O)C[C@@H]2OC1 → C=CO.CC1=C=COC1: 64.5 ± 0.4, 54.7 ± 0.4
- CCO[C@]1(C)CO[C@@H]1C → C=C(C)OCC.CC=O: 67.9 ± 0.4, 0.3 ± 0.4
- OC[C@]1(O)CO[C@H]1Cl → C=O.OC/C(O)=C/Cl: 70.7 ± 2.1, 14.0 ± 0.6
- BC(=C)N(C)C1(C)COC1 → BC(=C)N(C)C(=C)C.C=O: 71.2 ± 0.7, 7.0 ± 0.7
- ClC1OCO1 → C=O.O=CCl: 40.3 ± 0.4, -4.7 ± 0.3